Easiest reactions found, calculated (gas phase, electronic energies; products apart; from a machine-learned potential, ±0.8 kcal/mol)

reactant: C=C=C1SC[BH-]1[O+]1C(O)CC1F
product: C=C1C2=[S+]C[BH-]2OC(O)CC1F
barrier: 43.6 kcal/mol
reaction energy: -29.9 kcal/mol

reactant: C=C=C1SC[BH-]1[O+]1C(O)CC1F
product: C=C=C1SC[BH-]1/[O+]=C/O.C=CF
barrier: 49.6 kcal/mol
reaction energy: +8.3 kcal/mol